Substituent effects on [R]n1ccnn1 (loss of nitrogen), computed (gas phase, electronic energies; products apart; closed-shell steps only; lowest routes found; from a machine-learned potential, ±0.5 kcal/mol)

R = amino: Nn1ccnn1 → C=C=NN.N#N

| R | barrier (kcal/mol) | reaction energy (kcal/mol) |
|---|---|---|
| methyl | 68.9 | -10.7 |
| fluoromethyl | 68.5 | -13.1 |
| tert-butyl | 69.3 | -10.8 |
| trifluoromethoxy | 68.5 | -21.0 |
| amino | 71.3 | -10.9 |